Computed activation energies (gas phase, electronic energies; machine-learned potential, ±0.4 kcal/mol)

Reactions of O=C(CS)O[O-]
* [O-]C1(CS)OO1, activation energy 11.0 kcal/mol
* [O-]/C(=C/S)OO, activation energy 11.4 kcal/mol
* O=C1COO1.[SH-], activation energy 20.1 kcal/mol

---

Reactions of COCCC(=O)O[O-]
* COC/C=C(\[O-])OO, activation energy 17.8 kcal/mol
* COOC(=O)CC[O-], activation energy 57.8 kcal/mol
* COC1([O-])CCOO1, activation energy 62.9 kcal/mol
* COC/C=C(/O)O[O-], activation energy 65.8 kcal/mol

---

Reactions of C=CCC(=O)O[O-]
* C=CCC1([O-])OO1, activation energy 11.8 kcal/mol
* O=C1C[CH-]COO1, activation energy 31.1 kcal/mol
* C=COOC(=C)[O-], activation energy 42.9 kcal/mol

---

Reactions of N#CCC(=O)O[O-]
* N#CCC1([O-])OO1, activation energy 11.6 kcal/mol
* C=C([O-])OOC#N, activation energy 39.3 kcal/mol
* O=C1COO1.[C-]#N, activation energy 42.3 kcal/mol
* N#C/C=C(/O)O[O-], activation energy 57.5 kcal/mol